Loss of hydrogen bromide: 12 computed examples (electronic energies, gas phase; products apart; closed-shell steps only; machine-learned potential)

barrier, reaction energy in kJ/mol
- C=C1C[Si@@H]2C(=O)N[C@]12Br → Br.C=C1C[SiH]2C(=O)N=C12: 232 ± 3, 232 ± 3
- C[C@H](Br)[C@@H](C)F → Br.C=CC(C)F: 242 ± 2, 100 ± 2
- NCC(Br)CCF → Br.NC/C=C\CF: 247 ± 2, 102 ± 2
- CC[C@@H](Br)[C@@H](C)N → Br.C/C=C\C(C)N: 229 ± 2, 97 ± 2
- C#COC(C)Br → Br.C#COC=C: 213 ± 2, 91 ± 2
- C/C(=C/O)[C@@H](N)[C@](C)(Cl)Br → Br.C=C(Cl)C(N)/C(C)=C\O: 207 ± 3, 89 ± 3
- CCCC(C)(Br)N(C)O[SiH3] → Br.C=C(CCC)N(C)O[SiH3]: 96 ± 3, 81 ± 3
- C=CC(Br)(CCl)ON → Br.C=C=C(CCl)ON: 216 ± 2, 149 ± 2
- C=C=C=C(CC)C(C)(C)Br → Br.C=C=C=C(CC)C(=C)C: 170 ± 3, 78 ± 3
- C[C@@]1(O)[C@H](F)CN[C@]1(Cl)Br → Br.C[C@]1(Cl)NC[C@@H](F)C1=O: 237 ± 3, 36 ± 3
- O=C1N=C2CCC(Br)(C2)O1 → Br.O=C=N[C@@]12CC(=O)[C@@H]1C2: 278 ± 9, 47 ± 3
- C=NC(F)C(C)(C)Br → Br.C=NC(F)=C(C)C: 230 ± 2, 76 ± 2